Isomers by computed energy, kcal/mol (gas phase, electronic energies; best shapes found; machine-learned potential)

| isomer | energy |
|---|---|
| C=C(CC)C(=N)NO | 0.0 |
| CCC1CN(O)C1=N | 6.3 ± 0.6 |
| CC/C(C)=C(\[NH-])[NH+]=O | 38.9 ± 2.1 |

---

| isomer | energy |
|---|---|
| C/C=C(\C=S)OC(C)(C)N | 0.0 |
| C=CC(C=S)OC(C)(C)N | 6.0 ± 0.7 |
| C[C@@H]1C(=S)[C@@H]1OC(C)(C)N | 17.6 ± 0.7 |

---

| isomer | energy |
|---|---|
| CCNC(O)C(C)=O | 0.0 |
| CCN(O)CC(C)=O | 35.6 ± 0.6 |
| CCN1CC(C)(O)O1 | 46.6 ± 0.6 |
| CCN(O)/C=C(\C)O | 46.8 ± 0.6 |
| C=C(O)CN(O)CC | 48.8 ± 0.6 |

---

| isomer | energy |
|---|---|
| C#C[C@@H](C)[C@](S)(Cl)[C@@H](C)C=N | 0.0 |
| C#C[C@@H](C)[C@](S)(Cl)CCC=N | 0.8 ± 0.8 |
| C#C[C@@H](C)[C@](S)(Cl)[C@H]1C[C@@H]1N | 10.7 ± 0.8 |

---

| isomer | energy |
|---|---|
| CCC1=NCC(F)N1 | 0.0 |
| CCC1=NCNC1F | 9.2 ± 0.6 |
| C=N[C@@]1(CC)N[C@@H]1F | 42.1 ± 0.6 |

---

| isomer | energy |
|---|---|
| COC(C)(F)CC(=O)Cl | 0.0 |
| COC(C)(F)/C=C(\O)Cl | 15.4 ± 0.6 |
| COC(C)(F)/C=C(/O)Cl | 20.2 ± 0.6 |

---

| isomer | energy |
|---|---|
| C[C@@H](Cl)[C@@]1(C)CC(=O)OCO1 | 0.0 |
| C=C(CC(=O)OCO)C(C)Cl | 7.9 ± 0.8 |
| C[C@@H](Cl)[C@@](C)(CC=O)OC=O | 8.2 ± 0.8 |

---

| isomer | energy |
|---|---|
| COC1CC(C)=C1C=O | 0.0 |
| CO/C=C/C(C)=C1\CO1 | 22.3 ± 0.4 |
| C=C1C[C@@H](OC)[C@@]12CO2 | 24.7 ± 0.4 |

---

| isomer | energy |
|---|---|
| CC(C)=CC=S | 0.0 |
| CC(C)=C=CS | 18.1 ± 0.4 |
| CC(C)C1=CS1 | 33.5 ± 0.4 |

---

| isomer | energy |
|---|---|
| O=CC(O)C1=NCCC1 | 0.0 |
| O=C/C=C1\CCCN1O | 32.7 ± 0.6 |
| O/C=C\C1=CCCN1O | 43.9 ± 0.6 |
| CCC/C(=C\C=O)N=O | 54.8 ± 2.1 |
| O=CC[C@@]12C[C@@H]1CN2O | 73.4 ± 0.6 |
| O/C=C\[C@@]12C[C@@H]1CN2O | 77.4 ± 0.6 |